Computed reactions and their energies (gas phase, no zero-point energy; relative to the pair in contact; products in contact; machine-learned potential)

From C=[O+]C.O=C(O)C1=CC1

| product | reaction energy (kJ/mol) | kind |
|---|---|---|
| C=O.COC(=[OH+])C1=CC1 | -20 ± 2 | substitution at carbon |

---

From C=CCC1=CC1.[CH2-]C#N

| product | reaction energy (kJ/mol) | kind |
|---|---|---|
| C=CCC1=[C-]C1.CC#N | 16 ± 3 | hydrogen transfer between molecules |
| C=CC/C([CH2-])=C\CC#N | -179 ± 3 |  |
| C=CC/[C-]=C/CCC#N | -129 ± 3 |  |

---

From COC1=CC1.C[O-]

| product | reaction energy (kJ/mol) | kind |
|---|---|---|
| COC1(OC)[CH-]C1 | -64 ± 1 | addition |
| COC.[O-]C1=CC1 | -136 ± 1 | substitution at carbon |
| [CH2-]/C(=C/OC)OC | -120 ± 1 |  |
| [CH-]=C(COC)OC | -101 ± 1 |  |
| [CH2-]C=C(OC)OC | -128 ± 1 |  |

---

From C=C[O-].FC(F)(F)C1=CC1

| product | reaction energy (kJ/mol) | kind |
|---|---|---|
| C=CO.FC(F)(F)C1=[C-]C1 | 15 ± 3 | hydrogen transfer between molecules |
| C=COC1C[C-]1C(F)(F)F | -48 ± 3 | addition |
| C=COC/C=[C-]/C(F)(F)F | -64 ± 3 |  |
| [CH-]=C(COC=C)C(F)(F)F | -21 ± 3 |  |